Loss of hydrogen sulfide, calculated barrier and reaction energy (electronic energies, gas phase; products apart; closed-shell steps only)

(barrier, reaction energy; eV)
- SC1CN=CNC1 → C1=CNC=NC1.S: 3.16 ± 0.02, 0.74 ± 0.02
- C[C@@H]1C[C@@H]1[C@@H](F)S → CC1C/C1=C\F.S: 3.33 ± 0.09, 1.39 ± 0.02
- CC(C)/C(O)=C(\N)CS → C=C(N)C(=O)C(C)C.S: 1.37 ± 0.03, 0.13 ± 0.03
- CC1(S)CCNCC1 → CC1=CCNCC1.S: 2.96 ± 0.02, 0.89 ± 0.03
- C[C@@H](S)[C@@H](C)S → C/C=C(\C)S.S: 3.00 ± 0.02, 0.87 ± 0.02
- SC1(Cl)CC(Cl)=CO1 → Clc1coc(Cl)c1.S: 2.59 ± 0.02, 0.26 ± 0.02
- C[C@@H](S)[C@@H](C)S → C[C@H]1S[C@@H]1C.S: 2.90 ± 0.02, 0.71 ± 0.02
- CO[C@@H](C)[C@]1(S)CN1 → COC(C)C1=NC1.S: 2.79 ± 0.03, 1.24 ± 0.02
- CCC(N)(S)C(C)C → CCC(N)=C(C)C.S: 3.25 ± 0.02, 0.70 ± 0.02
- CCN(C)CCCS → C=CCN(C)CC.S: 3.21 ± 0.03, 0.92 ± 0.02
- S[C@@H]1CC[C@@H]1CBr → BrCC1C=CC1.S: 3.12 ± 0.03, 1.14 ± 0.02
- CC(C)(S)C#CN → CC(C)=C=C=N.S: 2.36 ± 0.02, 0.75 ± 0.02